Calculated reactions (gas phase, electronic energies; relative to separate molecules; ±0.9 kcal/mol)

reactant: C/[CH:3]=[CH:4]/SCO.O=c1[nH]o[cH:1]c1[OH:2]
product: C[CH2:3][C@@H:4](SCO)[C@@H:1]1ONC(=O)C1=[O:2]
bonds: broken O2–H5; formed C1–C4, H5–C3
barrier: 30.7 kcal/mol
reaction energy: -20.2 kcal/mol

reactant: OCS/[CH:4]=C/[CH3:3].Oc1co[nH][c:2]1=[O:1]
product: OCS[C@H:4](C=[CH2:3])[C@@:2]1([OH:1])NOC=C1O
bonds: broken C3–H5; formed O1–H5, C2–C4
barrier: 48.8 kcal/mol
reaction energy: 5.8 kcal/mol